Calculated reaction path (gas phase, no zero-point energy; ±4 kJ/mol)

O=C(OCc1cccs1)OCC(F)F → C=C1SC=CC1OC(=O)OCC(F)F ([3,3] sigmatropic shift)

Reactant (Å):
C 0.386 -1.559 -1.557
O 1.071 -0.295 -1.394
C 1.460 -0.038 -0.151
O 1.354 -0.764 0.800
O 2.024 1.180 -0.159
C 2.461 1.674 1.101
C -1.051 -1.466 -1.184
C -1.620 -1.723 0.034
C -3.021 -1.503 0.042
C -3.489 -1.082 -1.171
S -2.232 -0.948 -2.321
C 1.541 2.794 1.516
F 0.318 2.301 1.820
F 2.047 3.372 2.634
H 0.515 -1.789 -2.610
H 0.886 -2.310 -0.950
H 3.467 2.066 0.968
H 2.449 0.890 1.853
H -1.042 -2.041 0.889
H -3.654 -1.650 0.904
H -4.502 -0.844 -1.446
H 1.417 3.558 0.750

Transition state (Å), 198 kJ/mol above it:
C 0.399 -2.260 -1.994
O 2.002 -0.758 -1.115
C 1.534 -0.180 -0.136
O 0.729 -0.625 0.743
O 1.955 1.124 0.023
C 1.565 1.816 1.193
C -0.649 -1.788 -1.287
C -0.746 -1.892 0.136
C -1.897 -1.226 0.626
C -2.551 -0.543 -0.357
S -1.860 -0.690 -1.915
C 0.505 2.833 0.859
F -0.663 2.224 0.529
F 0.266 3.588 1.967
H 0.538 -2.034 -3.040
H 1.097 -2.936 -1.527
H 2.439 2.349 1.565
H 1.184 1.140 1.953
H -0.216 -2.660 0.673
H -2.194 -1.214 1.662
H -3.434 0.062 -0.231
H 0.780 3.495 0.041

Product (Å), at +92 kJ/mol:
C -0.249 -1.436 -2.315
O 2.049 -1.480 -0.036
C 1.505 -0.521 0.428
O 0.194 -0.379 0.642
O 2.210 0.549 0.829
C 1.557 1.741 1.250
C -1.048 -1.271 -1.260
C -0.635 -1.487 0.180
C -1.879 -1.460 1.003
C -2.972 -1.094 0.329
S -2.739 -0.774 -1.372
C 1.531 2.719 0.102
F 0.724 2.260 -0.883
F 1.014 3.889 0.552
H -0.598 -1.251 -3.320
H 0.776 -1.746 -2.171
H 2.161 2.156 2.054
H 0.545 1.558 1.596
H -0.046 -2.394 0.288
H -1.866 -1.680 2.059
H -3.963 -0.984 0.742
H 2.513 2.908 -0.328

Bond lengths, start to saddle to product (Å; atoms in order): C1–O2 1.45, 2.37, 3.24; O4–C8 3.22, 2.04, 1.46